Calculated reactions (gas phase, electronic energies; reactants and products apart; from a machine-learned potential, ±0.9 kcal/mol)

C[N:3]=[N+]=[N-:4].c1c(C2CO2)nc[cH:2][cH:1]1>>C[N:3]1N=[N:4][C@@H:2]2C=NC([C@H]3CO3)=C[C@@H:1]21
formed C1–N3, C2–N4
barrier 31.5 kcal/mol, reaction energy +5.7 kcal/mol

C[N:3]=[N+]=[N-:4].c1c(C2CO2)nc[cH:2][cH:1]1>>C[N:3]1N=[N:4][C@@H:1]2C=C([C@@H]3CO3)N=C[C@@H:2]21
formed C1–N4, C2–N3
barrier 33.8 kcal/mol, reaction energy +6.8 kcal/mol

C[N:3]=[N+]=[N-:4].c1cn[c:1](C2CO2)[cH:2]c1>>C[N:3]1N=[N:4][C@:1]2([C@H]3CO3)N=CC=C[C@@H:2]21
formed C1–N4, C2–N3
barrier 35.5 kcal/mol, reaction energy +5.4 kcal/mol

CN=[N+]=[N-:4].c1ccc([CH:1]2[CH2:2][O:3]2)nc1>>C/N=N/[N:4]=[CH2:2].c1ccc([CH:1]=[O:3])nc1
broken C1–C2, C2–O3; formed C2–N4
barrier 46.6 kcal/mol, reaction energy -5.4 kcal/mol

CN=[N+]=[N-:4].c1ccc([CH:1]2[CH2:2][O:3]2)nc1>>C/N=N/[N:4]=[CH:1]\c1ccccn1.[CH2:2]=[O:3]
broken C1–C2, C1–O3; formed C1–N4
barrier 52.8 kcal/mol, reaction energy -0.5 kcal/mol

---

OOC1C[C:4]1=[O:3].SC(N[NH2:2])=[CH2:1]>>OO[C@H]1C[C@:4]1([CH2:1]/C(S)=[NH+]\[NH-:2])[OH:3]
broken N2–H5; formed C1–C4, H5–O3
barrier 4.9 kcal/mol, reaction energy -25.1 kcal/mol

NNC(=[CH2:1])[SH:2].OOC1C[C:4]1=[O:3]>>NNC([CH2:1][C@:4]1([OH:3])C[C@@H]1OO)=[S:2]
broken S2–H5; formed C1–C4, H5–O3
barrier 5.9 kcal/mol, reaction energy -54.7 kcal/mol